Easiest reactions found, calculated (gas phase, no zero-point energy; relative to separate molecules; products in contact; closed-shell steps only; from a machine-learned potential)

CNSN=S.OC/N=C/Br

| product | barrier (kcal/mol) | reaction energy (kcal/mol) | kind |
|---|---|---|---|
| CNSNSC(Br)/N=C\O | 23.9 ± 0.7 | -34.5 ± 0.7 | addition |

* * *

Fc1ccon1

| product | barrier (kcal/mol) | reaction energy (kcal/mol) | kind |
|---|---|---|---|
| O=CC1N=C1F | 55.1 ± 2.0 | +18.7 ± 0.4 | [1,3] shift of a group |
| FC1=C=CON1 | 109.8 ± 0.4 | +58.0 ± 0.4 |  |

* * *

C=CC(=[OH+])OCOC

| product | barrier (kcal/mol) | reaction energy (kcal/mol) | kind |
|---|---|---|---|
| C[O+]1CC=C(O)OC1 | 26.5 ± 0.4 | +18.7 ± 0.4 | ring closure (ring of 6) |
| C=CC(O)[O+]=C.C=O | 51.3 ± 0.3 | +34.5 ± 0.3 | loss of formaldehyde |
| C=CC(O)OC[O+]=C | 53.0 ± 0.3 | +28.6 ± 0.3 | [1,5] hydrogen shift |
| COC[O+]1CC=C1O | 60.4 ± 0.3 | +44.5 ± 0.3 | ring closure (ring of 4) |

* * *

C=CCc1ccon1

| product | barrier (kcal/mol) | reaction energy (kcal/mol) | kind |
|---|---|---|---|
| C=CC1N/C1=C\C=O | 66.7 ± 0.6 | +18.8 ± 0.6 |  |
| C=CCC(=N)C=C=O | 92.9 ± 0.6 | -8.2 ± 0.6 |  |
| C1=CC2C=C(C1)NO2 | 96.7 ± 0.6 | +62.7 ± 0.6 |  |
| c1onc2c1CCC2 | 110.8 ± 0.6 | -10.0 ± 0.6 |  |
| C1=CC2CON=C2C1 | 123.0 ± 0.6 | +10.2 ± 0.6 |  |

* * *

BCC1(N=O)CC(=C)C1=C

| product | barrier (kcal/mol) | reaction energy (kcal/mol) | kind |
|---|---|---|---|
| C=C1C[C@@]2(N=O)CBC[C@H]12 | 25.1 ± 0.8 | -5.8 ± 0.8 |  |
| CC1=C2CBCC2(N=O)C1 | 36.0 ± 0.8 | -19.6 ± 0.7 |  |

* * *

COC[C@@]1(C)O[C@H]1Cl

| product | barrier (kcal/mol) | reaction energy (kcal/mol) | kind |
|---|---|---|---|
| COCC(C)(Cl)C=O | 38.9 ± 0.6 | -18.3 ± 0.6 |  |
| C=C(COC)C(O)Cl | 57.1 ± 0.6 | -12.3 ± 0.6 |  |
| CC1(C(O)Cl)COC1 | 70.4 ± 0.6 | -10.9 ± 0.6 |  |

* * *

C[C@@]12CC[C@@](C)(NC1=N)OC2

| product | barrier (kcal/mol) | reaction energy (kcal/mol) | kind |
|---|---|---|---|
| C[C@@]12CC[C@@](C)(N=C1N)OC2 | 48.5 ± 0.8 | -0.5 ± 0.8 | [1,3] hydrogen shift |
| CC1=NC(=N)C(C)(CO)CC1 | 59.1 ± 0.8 | +7.0 ± 0.8 |  |
| C=C1CCC(C)(C(=N)N)CO1 | 75.6 ± 0.8 | +18.1 ± 0.8 |  |
| CCC1(C)COC(C)=NC1=N | 98.6 ± 0.8 | +6.3 ± 0.8 |  |
| C[C@@H]1CC[C@@](C)(NC#N)OC1 | 103.6 ± 0.8 | +14.3 ± 0.8 |  |

* * *

C=C(C=O)SC.CC(Cl)CBr

| product | barrier (kcal/mol) | reaction energy (kcal/mol) | kind |
|---|---|---|---|
| CS/C(=C/O)C[C@@H](Br)[C@@H](C)Cl | 50.6 ± 0.8 | -14.5 ± 0.8 | addition |
| CS[C@@H](C=O)C[C@@H](Br)[C@@H](C)Cl | 75.3 ± 0.8 | -20.6 ± 0.8 | addition |